Lowest calculated barriers found (gas phase, no zero-point energy; relative to separate molecules; products in contact; machine-learned potential, ±2 kcal/mol)

Reactions of CC1(Br)OOO1.CC1CSS1
1. CC(=O)O[O-].CC1C[S+](Br)S1; barrier 16.5 kcal/mol, ΔE -44.6 kcal/mol